Isomers by computed energy, kcal/mol (gas phase, electronic energies; best shapes found; ±0.6 kcal/mol)

| isomer | energy |
|---|---|
| CC/C(C)=C\C(C)=S | 0.0 |
| CCC(C)=C=C(C)S | 14.4 |
| CCC(C)C1=C(C)S1 | 25.5 |

| isomer | energy |
|---|---|
| C/C=C/C1(CN(N)[SiH3])CO1 | 0.0 |
| CC=C=C(CO)CN(N)[SiH3] | 1.2 |
| CC=C=C(CO)CN([NH3+])[SiH2-] | 47.2 |

| isomer | energy |
|---|---|
| C[C@H]1CC[C@@H](O)SC1 | 0.0 |
| C[C@H]1CO[C@H](C)SC1 | 5.4 |
| C=C(C)CSC(C)O | 15.1 |

| isomer | energy |
|---|---|
| C=C=NC(=O)O | 0.0 |
| C#CNC(=O)O | 6.5 |
| C#CN=C(O)O | 16.9 |
| C#COC(=N)O | 35.6 |
| Oc1[nH+][c-]co1 | 37.6 |

| isomer | energy |
|---|---|
| NN(C(=O)O)C(F)F | 0.0 |
| N/N=C(\O)OC(F)F | 16.8 |
| NO/C(O)=N/C(F)F | 34.5 |
| OC1(O)NN1C(F)F | 37.4 |
| NN1C(O)(O)C1(F)F | 49.3 |

| isomer | energy |
|---|---|
| CS(=O)NC(=O)O | 0.0 |
| CS(=O)N=C(O)O | 5.9 |
| C[S+](O)/N=C(\[O-])O | 14.4 |
| CS(=N)OC(=O)O | 18.6 |
| C[S+](O)NC(=O)[O-] | 21.9 |
| [CH2-][S+](O)NC(=O)O | 30.9 |